Computed reactions, easiest found (electronic energies, gas phase; reactants and products apart; closed-shell steps only; from a machine-learned potential)

From C#CNC[Si](C)(N)Cl
1. C=C1NC[Si](C)(Cl)N1; activation energy 51.5 ± 0.6 kcal/mol, ΔE = -32.9 ± 0.6 kcal/mol
2. C[Si](N)(Cl)/C=C1\CN1; activation energy 53.0 ± 0.6 kcal/mol, ΔE = -6.1 ± 0.6 kcal/mol
3. N[Si]1(Cl)CC[C]NC1; activation energy 54.0 ± 0.6 kcal/mol, ΔE = 0.8 ± 0.6 kcal/mol
4. C[Si]1(Cl)CN[C]CN1; activation energy 55.0 ± 0.6 kcal/mol, ΔE = 5.0 ± 0.6 kcal/mol
5. C[C@H]1[C]NC[Si@@]1(N)Cl; activation energy 55.9 ± 0.6 kcal/mol, ΔE = 1.4 ± 0.6 kcal/mol
6. C=C1C[Si](N)(Cl)CN1; activation energy 63.3 ± 0.6 kcal/mol, ΔE = -30.7 ± 0.6 kcal/mol
7. C[Si](N)(Cl)CN1C=C1; activation energy 74.5 ± 0.6 kcal/mol, ΔE = 35.6 ± 0.6 kcal/mol
From C=C1CC1OC(C)=O
1. C=C1C=C1.CC(=O)O; activation energy 53.6 ± 0.4 kcal/mol, ΔE = 30.0 ± 0.3 kcal/mol
2. CC(=O)OCC1=CC1; activation energy 54.8 ± 0.3 kcal/mol, ΔE = 12.4 ± 0.3 kcal/mol
3. C=CC(=C)OC(C)=O; activation energy 55.5 ± 0.3 kcal/mol, ΔE = -21.2 ± 0.3 kcal/mol
4. C=C=CCOC(C)=O; activation energy 70.7 ± 0.3 kcal/mol, ΔE = -8.0 ± 0.3 kcal/mol
5. C=C(O)OC1CC1=C; activation energy 74.3 ± 0.3 kcal/mol, ΔE = 25.3 ± 0.3 kcal/mol
6. C[C@]12CC(=O)O[C@H]1C2; activation energy 92.5 ± 0.3 kcal/mol, ΔE = -28.7 ± 0.3 kcal/mol
From C#CS.ClC1CCC1
1. C#CSC(Cl)CCC; activation energy 65.8 ± 2.1 kcal/mol, ΔE = -25.9 ± 0.6 kcal/mol
2. C=C(S)C1(Cl)CCC1; activation energy 72.0 ± 2.1 kcal/mol, ΔE = -41.3 ± 0.6 kcal/mol
From C#C/C(C)=N\O.C=C(O)CC=N
1. C=C(CC(=O)CC=N)/C(C)=N\O; activation energy 28.2 ± 0.8 kcal/mol, ΔE = -45.4 ± 0.8 kcal/mol
2. C#CC(C)(C/C(O)=C\C=N)NO; activation energy 35.8 ± 0.8 kcal/mol, ΔE = -8.7 ± 0.8 kcal/mol
3. C#CC(C)N(O)CC(=O)CC=N; activation energy 51.2 ± 0.8 kcal/mol, ΔE = -11.4 ± 0.8 kcal/mol
4. C=C(O)CC(=N)C=C=C(C)NO; activation energy 70.8 ± 0.9 kcal/mol, ΔE = -16.4 ± 0.8 kcal/mol
From C=COCC(Cl)SCC
1. C=C(Cl)SCC.CC=O; activation energy 49.4 ± 0.6 kcal/mol, ΔE = 4.2 ± 0.6 kcal/mol
2. C#C.CCSC(Cl)CO; activation energy 83.1 ± 0.6 kcal/mol, ΔE = 32.0 ± 0.6 kcal/mol
3. C[C@H]1CCOC[C@@H](Cl)S1; activation energy 98.8 ± 0.7 kcal/mol, ΔE = -15.7 ± 0.6 kcal/mol
From CCC1=C(CN)NCN1
1. C=[NH+][C-](CC)C(=N)CN; activation energy 48.5 ± 0.6 kcal/mol, ΔE = 22.0 ± 0.6 kcal/mol
2. CCC1=C(CN)[N-]C[NH2+]1; activation energy 61.0 ± 0.6 kcal/mol, ΔE = 33.7 ± 0.6 kcal/mol
3. CCC1=C(CN)[NH2+]C[N-]1; activation energy 61.6 ± 0.6 kcal/mol, ΔE = 28.5 ± 0.6 kcal/mol
4. CCC1=NCN=C1CN.[H][H]; activation energy 71.1 ± 0.7 kcal/mol, ΔE = 11.3 ± 0.6 kcal/mol
5. C=C1NCN=C1CC.N; activation energy 72.6 ± 0.7 kcal/mol, ΔE = -1.7 ± 0.6 kcal/mol